Computed reactions and their energies (gas phase, no zero-point energy; products apart; closed-shell steps only; ±0.8 kcal/mol)

Reactant: C=CC(CC#N)OC/C=C/OC(C)=O
Product: CC(=O)O/C=C/CO[C@@H]1[C@H](C)[C@H]1C#N
Reaction energy: +3 kcal/mol

Reactant: C=CC(CC#N)OC/C=C/OC(C)=O
Product: C=CC(C=C=N)OC/C=C/OC(C)=O
Reaction energy: +26 kcal/mol

Reactant: C=CCOC/C=C\Oc1ccccc1
Product: C=CC.O=C/C=C\Oc1ccccc1
Reaction energy: -1 kcal/mol

Reactant: C=CCOC/C=C\Oc1ccccc1
Product: C=CCO/C=C\C=O.c1ccccc1
Reaction energy: +2 kcal/mol

Reactant: C=CC(Br)OC/C=C/S
Product: C=CC(=O)Br.C=CCS
Reaction energy: -1 kcal/mol

Reactant: C=CC(Br)OC/C=C/S
Product: S[C@@H]1C=CO[C@H](Br)CC1
Reaction energy: -17 kcal/mol

Reactant: C=CC(Br)OC/C=C/S
Product: SC1CC=C(Br)OCC1
Reaction energy: -17 kcal/mol

Reactant: C=CC(C#CC)OC/C=C\[SiH3]
Product: CC#C/C=C/C.O=C/C=C\[SiH3]
Reaction energy: -5 kcal/mol

Reactant: C=CC(C#CC)OC/C=C\[SiH3]
Product: C=C=C1[C@@H](C)[C@@H]1OC/C=C\[SiH3]
Reaction energy: +14 kcal/mol

Reactant: C=CC(C#CC)OC/C=C\[SiH3]
Product: CC1=CC(OC/C=C\[SiH3])=CC1
Reaction energy: -40 kcal/mol

Reactant: C=CC(C#CC)OC/C=C\[SiH3]
Product: C=C=C=CC=C.OC/C=C\[SiH3]
Reaction energy: +20 kcal/mol

Reactant: C=CC(O)OC/C=C/c1ccco1
Product: C=CC(=O)O.C=CCc1ccco1
Reaction energy: -11 kcal/mol

Reactant: C=CC(O)OC/C=C/c1ccco1
Product: C=C[C@@H]1OCC[C@H](c2ccco2)O1
Reaction energy: -8 kcal/mol

Reactant: C=CC(Cl)OC/C=C\[N+](=O)[O-]
Product: C=CC(Cl)O/C=C/C=[N+](/[O-])O
Reaction energy: +5 kcal/mol

Reactant: C=CC(Cl)OC/C=C\[N+](=O)[O-]
Product: C=CC(Cl)OC/C=C\ON=O
Reaction energy: -1 kcal/mol

Reactant: C=CC(Cl)OC/C=C\[N+](=O)[O-]
Product: C=CC(Cl)OCC=C=[N+]([O-])O
Reaction energy: +41 kcal/mol